Computed reactions, easiest found (electronic energies, gas phase; reactants and products apart; ±0.7 kcal/mol)

Reactant: CCC1=CC1C(=O)F
Product: CC=C=C/C=C(\O)F
Barrier: 42.7 kcal/mol
Reaction energy: 3.7 kcal/mol

Reactant: CCC1=CC1C(=O)F
Product: CC=C=C/C=C(/O)F
Barrier: 62.7 kcal/mol
Reaction energy: 6.4 kcal/mol

Reactant: CCC1=CC1C(=O)F
Product: CCC1=CC1=C=O.F
Barrier: 66.5 kcal/mol
Reaction energy: 49.4 kcal/mol

Reactant: CCC1=CC1C(=O)F
Product: CC=C1C=C1.O=CF
Barrier: 79.2 kcal/mol
Reaction energy: 41.4 kcal/mol

Reactant: CCC1=CC1C(=O)F
Product: CCC1=CC/1=C(/O)F
Barrier: 87.1 kcal/mol
Reaction energy: 37.0 kcal/mol

Reactant: CO[C@]12[BH2-][C@@]1(C#[O+])CNC2
Product: C/[O+]=C1\[BH2-]OC#CCNC1
Barrier: 40.0 kcal/mol
Reaction energy: 34.7 kcal/mol

Reactant: CO[C@]12[BH2-][C@@]1(C#[O+])CNC2
Product: C=[O+][C@]12[BH2-][C@@]1(C=O)CNC2
Barrier: 43.4 kcal/mol
Reaction energy: 38.6 kcal/mol

Reactant: CCC#CCN.Oc1cs[nH]c1=S
Product: CCC=C=CN.Oc1csnc1S
Barrier: 33.0 kcal/mol
Reaction energy: 0.9 kcal/mol

Reactant: CCC#CCN.Oc1cs[nH]c1=S
Product: CC/C=C(\CN)C1SNC(=S)C1=O
Barrier: 37.0 kcal/mol
Reaction energy: -24.3 kcal/mol

Reactant: CCC#CCN.Oc1cs[nH]c1=S
Product: CC/C=C(\CN)Oc1cs[nH]c1=S
Barrier: 50.5 kcal/mol
Reaction energy: -18.6 kcal/mol

Reactant: CCC#CCN.Oc1cs[nH]c1=S
Product: CC/C(=C\CN)Oc1cs[nH]c1=S
Barrier: 56.8 kcal/mol
Reaction energy: -20.3 kcal/mol